Calculated barriers for different R in [R]c1ccco1 with phosphine (addition) (gas phase, no zero-point energy; relative to separate molecules; lowest routes found; ±0.6 kcal/mol)

R = chloromethyl: ClCc1ccco1.P → PC1(CCl)C=CCO1

| R | barrier (kcal/mol) | reaction energy (kcal/mol) |
|---|---|---|
| dimethylamino | 34 | 0 |
| fluoro | 40 | -12 |
| 2-thienyl | 40 | 1 |
| phenyl | 41 | 2 |
| allyl | 41 | -2 |
| cyclobutyl | 41 | -1 |
| bromo | 42 | -11 |
| cyanomethyl | 42 | -3 |
| chloromethyl | 42 | -3 |
| carbamoyl | 42 | -2 |
| ethynyl | 42 | 2 |
| methylsulfinyl | 43 | -8 |
| fluoromethyl | 43 | -3 |
| silyl | 43 | 1 |
| acetamido | 43 | -3 |
| carboxy | 44 | 0 |
| methoxycarbonyl | 44 | 1 |
| methylsulfonyl | 44 | -9 |
| difluoromethyl | 45 | -5 |